Calculated reactions, lowest barriers found (electronic energies, gas phase; relative to separate molecules; products apart, ions in contact; closed-shell steps only)

CCC(C)(C)C#CBr

| product | barrier (kJ/mol) | reaction energy (kJ/mol) | kind |
|---|---|---|---|
| C=C.CC(C)=C=CBr | 236 ± 2 | +81 ± 2 | loss of ethylene |
| CCC1=C(Br)C1(C)C | 316 ± 2 | +38 ± 2 |  |
| CCC(Br)=C=C(C)C | 326 ± 9 | -44 ± 2 | [1,3] shift of a group |
| CC1/C(=C/Br)C1(C)C | 331 ± 9 | -16 ± 2 |  |
| CCC(C)=C=C(C)Br | 336 ± 9 | -45 ± 2 | [1,3] shift of a group |
| C#CBr.CC=C(C)C | 403 ± 2 | +112 ± 2 |  |

* * *

O[C@]12N[C@H]1CC(=S)O2

| product | barrier (kJ/mol) | reaction energy (kJ/mol) | kind |
|---|---|---|---|
| O=C(S)CC1N=C1O | 170 ± 2 | +40 ± 2 |  |
| NC1CC(=S)OC1=O | 175 ± 2 | -131 ± 2 |  |
| O=C1NC1CC(O)=S | 178 ± 2 | +21 ± 2 |  |
| O=C(S)CC1NC1=O | 190 ± 2 | +8 ± 2 |  |
| OC(=S)CC1N=C1O | 207 ± 2 | +49 ± 2 |  |
| OC1=NCCC(=S)O1 | 254 ± 2 | -99 ± 2 |  |
| O[C@]12N[C@H]1C=C(S)O2 | 260 ± 2 | +43 ± 2 | [1,3] hydrogen shift |

* * *

C#CC(C)(CN)CCBr

| product | barrier (kJ/mol) | reaction energy (kJ/mol) | kind |
|---|---|---|---|
| C=C=C(C)CCBr.C=N | 205 ± 3 | +85 ± 3 |  |
| Br.C#CC(C)(C=C)CN | 248 ± 3 | +93 ± 3 | loss of hydrogen bromide |
| C#CCC(C)(N)CCBr | 403 ± 3 | -12 ± 3 |  |
| C=C1[C@H](CBr)[C@@]1(C)CN | 420 ± 3 | +8 ± 3 |  |
| C#CC(C)CCBr.C=N | 421 ± 3 | +92 ± 3 |  |

* * *

CC1NNSCC1=S

| product | barrier (kJ/mol) | reaction energy (kJ/mol) | kind |
|---|---|---|---|
| C/C=C(\S)CSN=N | 158 ± 2 | +33 ± 2 |  |
| C=C(S)C(C)NN=S | 202 ± 3 | +43 ± 2 |  |
| C[C@H]1N2NSC[C@]12S | 206 ± 2 | +77 ± 2 |  |
| CC(NN)C(=S)C=S | 225 ± 2 | +42 ± 2 |  |
| C/C=N/NSCC=S | 225 ± 3 | +49 ± 2 |  |
| C[C@H]1NN2SC[C@]12S | 239 ± 2 | +110 ± 2 |  |
| CC1=C(S)CSNN1 | 258 ± 2 | -14 ± 2 | [1,3] hydrogen shift |

* * *

C=C(C)OC(N=O)C(=C)O

| product | barrier (kJ/mol) | reaction energy (kJ/mol) | kind |
|---|---|---|---|
| C=C(O)/C=N/OCC(C)=O | 125 ± 3 | -119 ± 3 | [3,3] sigmatropic shift |
| C=C(C)OC1C(=O)CN1O | 125 ± 3 | -21 ± 3 |  |
| CC(=O)CC/C(O)=C\N=O | 126 ± 3 | -116 ± 3 | [3,3] sigmatropic shift |
| C=C1CONC(C(=C)O)O1 | 162 ± 3 | -56 ± 3 |  |
| CC1(C)CC(=O)C(N=O)O1 | 190 ± 3 | -120 ± 3 |  |
| C=C1C[C@](C)(O)[C@@H](N=O)O1 | 235 ± 3 | -79 ± 3 |  |
| C=C(C)OC(N=O)C(C)=O | 257 ± 3 | -35 ± 3 | [1,3] hydrogen shift |

* * *

C[C@H]1C[C@@H]1[C@@H](F)S

| product | barrier (kJ/mol) | reaction energy (kJ/mol) | kind |
|---|---|---|---|
| C[C@H]1C[C@@H]1C=S.F | 182 ± 2 | +37 ± 2 | loss of hydrogen fluoride |
| CC(C)[C@@H]1S[C@@H]1F | 236 ± 2 | -35 ± 2 |  |
| C=C(CC)C(F)S | 303 ± 9 | -19 ± 2 |  |

* * *

CBCCN.OCO/C=C\Br

| product | barrier (kJ/mol) | reaction energy (kJ/mol) | kind |
|---|---|---|---|
| CB(CCN)C(CBr)OCO | 49 ± 3 | -131 ± 3 | addition |
| C[C@H](Br)[C@@H](BCCN)OCO | 146 ± 3 | -93 ± 3 |  |

* * *

Cc1ccc(C(Br)C[O-])cc1

| product | barrier (kJ/mol) | reaction energy (kJ/mol) | kind |
|---|---|---|---|
| Cc1c[c-]c(C(Br)CO)cc1 | 68 ± 3 | +65 ± 3 | [1,5] hydrogen shift |
| CC1=CC2OCC=C2C=C1.[Br-] | 86 ± 3 | -46 ± 3 | loss of bromide |
| Cc1ccc([C-](Br)CO)cc1 | 127 ± 3 | +25 ± 3 | [1,3] hydrogen shift |
| Cc1[c-]cc(C(Br)CO)cc1 | 299 ± 3 | +109 ± 3 | hydrogen shift |